Calculated reaction path (gas phase, no zero-point energy; machine-learned potential, ±0.6 kcal/mol)

[SiH3]C1=C=CCCC1Cl → C=CC#C[SiH3].C=CCl (retro-[4+2] cycloaddition)

17
reactant, positions in Å
Si 0.1 -1.6 -2.1
C -0.0 -0.1 -1.0
C -1.1 0.5 -0.6
C -1.6 1.1 0.5
C -0.9 0.4 1.6
C 0.6 0.5 1.4
C 1.1 0.3 -0.1
Cl 1.9 1.8 -0.7
H 0.9 -1.2 -3.3
H -1.2 -2.0 -2.5
H 0.8 -2.7 -1.5
H -2.1 2.0 0.5
H -1.2 -0.6 1.7
H -1.2 0.9 2.6
H 1.0 1.5 1.7
H 1.1 -0.3 2.0
H 1.9 -0.4 -0.1

17
transition state, 42 kcal/mol above the reactant
Si 0.1 -1.6 -2.4
C -0.5 -0.4 -1.2
C -1.3 0.4 -0.5
C -1.6 1.1 0.6
C -1.1 0.6 1.7
C 0.9 0.5 1.5
C 1.3 0.3 0.2
Cl 1.8 1.7 -0.7
H 0.9 -0.9 -3.4
H -1.0 -2.3 -3.0
H 0.9 -2.6 -1.6
H -1.8 2.2 0.5
H -1.2 -0.5 1.8
H -1.1 1.1 2.7
H 1.1 1.4 1.9
H 1.1 -0.4 2.2
H 1.8 -0.6 -0.1

17
product, 8 kcal/mol relative to the reactant
Si -0.2 -1.5 -2.7
C -0.9 -0.5 -1.3
C -1.3 0.3 -0.4
C -1.7 1.1 0.6
C -1.8 0.7 1.9
C 1.9 0.3 1.8
C 2.1 0.2 0.5
Cl 2.3 1.5 -0.6
H 0.5 -0.6 -3.7
H -1.3 -2.2 -3.4
H 0.7 -2.5 -2.1
H -2.0 2.1 0.3
H -1.5 -0.3 2.2
H -2.1 1.4 2.6
H 1.7 1.3 2.2
H 1.8 -0.6 2.4
H 2.2 -0.8 -0.0

Bond lengths, start to saddle to product (Å; atoms in order): C2–C7 1.53, 2.39, 3.55; C5–C6 1.56, 1.94, 3.68


OCCN1CCCO1 → C=NCCCO.C=O (loss of formaldehyde)

19
reactant, positions in Å
C -1.6 0.1 0.6
O -0.3 0.1 1.3
N 0.7 0.6 0.4
C -0.1 1.7 -0.3
C -1.5 1.2 -0.5
C 1.1 -0.4 -0.6
C 1.7 -1.6 0.1
O 0.9 -2.4 0.9
H -2.4 0.3 1.3
H -1.8 -0.9 0.1
H 0.4 2.0 -1.2
H -0.1 2.6 0.4
H -2.2 2.0 -0.4
H -1.6 0.8 -1.5
H 1.8 0.0 -1.3
H 0.2 -0.8 -1.2
H 2.2 -2.2 -0.6
H 2.5 -1.1 0.8
H 0.4 -1.8 1.5

19
transition state, 50 kcal/mol above the reactant
C -1.6 0.1 1.1
O -0.2 -0.2 1.5
N 0.9 0.9 0.1
C -0.3 1.6 -0.3
C -1.5 0.6 -0.3
C 1.5 0.0 -0.8
C 1.6 -1.5 -0.1
O 0.5 -2.0 0.1
H -1.9 0.8 1.8
H -2.2 -0.8 1.1
H -0.1 2.0 -1.3
H -0.5 2.4 0.4
H -2.4 1.1 -0.6
H -1.3 -0.2 -1.0
H 2.5 0.2 -1.0
H 0.9 -0.2 -1.7
H 2.2 -2.1 -0.9
H 2.3 -1.3 0.8
H 0.0 -1.2 0.9

19
product, -8 kcal/mol relative to the reactant
C -1.9 0.1 1.0
O -1.0 -0.3 2.1
N 1.1 0.5 -1.1
C 0.1 1.0 -0.3
C -1.2 0.1 -0.3
C 1.4 1.2 -2.2
C 1.7 -1.8 0.7
O 0.7 -2.4 1.0
H -2.2 1.1 1.3
H -2.8 -0.6 1.0
H -0.2 2.0 -0.6
H 0.5 1.0 0.7
H -1.8 0.4 -1.1
H -0.8 -0.9 -0.5
H 2.2 0.8 -2.8
H 0.9 2.1 -2.4
H 2.5 -2.1 0.1
H 1.9 -0.8 1.2
H -0.6 -1.2 1.9

Changing bonds at start, saddle and product (Å; atoms numbered as listed): O2–N3 1.44, 2.18, 3.99; C6–C7 1.52, 1.71, 4.15; O8–H19 0.96, 1.24, 2.02; O2–H19 2.02, 1.14, 0.97


O=C1OCOC1(F)OCBr → F[C@@]12OCO[C@]1(Br)OCO2

14
reactant, positions in Å
O 2.1 0.2 0.6
C 0.9 0.4 0.8
O 0.5 1.1 1.9
C -1.0 1.2 1.8
O -1.3 0.3 0.8
C -0.3 0.1 -0.1
F -0.3 1.1 -1.1
O -0.3 -1.1 -0.6
C 0.6 -1.4 -1.6
Br -0.2 -1.2 -3.4
H -1.2 2.2 1.5
H -1.4 0.9 2.7
H 1.4 -0.8 -1.6
H 0.8 -2.5 -1.5

14
transition state, 70 kcal/mol above the reactant
O 1.8 -0.5 0.3
C 0.8 0.2 0.4
O 0.7 1.2 1.3
C -0.7 1.3 1.6
O -1.3 0.1 1.0
C -0.6 -0.1 -0.1
F -1.1 0.5 -1.1
O -0.5 -1.5 -0.4
C 0.4 -1.8 -1.2
Br 1.5 1.0 -2.4
H -1.1 2.2 1.1
H -0.9 1.3 2.6
H 0.8 -0.9 -1.8
H 0.6 -2.8 -1.3

14
product, 8 kcal/mol relative to the reactant
O 1.5 -0.7 -0.1
C 0.7 0.4 -0.1
O 0.7 1.0 1.1
C -0.6 1.3 1.4
O -1.4 0.2 0.9
C -0.8 -0.1 -0.3
F -1.4 0.4 -1.3
O -0.6 -1.5 -0.4
C 0.7 -1.7 -0.8
Br 1.3 1.6 -1.5
H -0.9 2.3 1.0
H -0.8 1.3 2.5
H 0.8 -1.6 -1.9
H 1.0 -2.7 -0.4

Bond lengths, start to saddle to product (Å; atoms in order): C9–Br10 1.94, 3.25, 3.47; O1–C9 3.14, 2.40, 1.42; C2–Br10 4.64, 3.01, 1.95